Calculated reactions, lowest barriers found (electronic energies, gas phase; products apart; closed-shell steps only)

Reactions of CC1C(=O)C2=C1C2
- C/C=C1\CC1=C=O: Ea = 18.6 ± 0.3 kcal/mol; energy change -46.0 ± 0.3 kcal/mol

Reactions of C=C(N)C(=O)CCCC
- CCCCC1(O)CC1=N: Ea = 50.3 ± 0.6 kcal/mol; energy change 37.7 ± 0.6 kcal/mol
- C=C1NC1(O)CCCC: Ea = 61.2 ± 0.6 kcal/mol; energy change 37.5 ± 0.6 kcal/mol
- C=C(N)C(=C)O.C=CC: Ea = 63.4 ± 0.6 kcal/mol; energy change 36.8 ± 0.6 kcal/mol
- CCCCC(=O)C(C)=N: Ea = 71.0 ± 0.6 kcal/mol; energy change 0.2 ± 0.6 kcal/mol
- C[C@@H]1CCC(=O)[C@@]1(C)N: Ea = 72.4 ± 2.1 kcal/mol; energy change -12.8 ± 0.6 kcal/mol

Reactions of C/C=C/C(CC)CCCC
- C=C.CC/C=C/CCCC: Ea = 60.4 ± 0.4 kcal/mol; energy change 25.9 ± 0.4 kcal/mol

Reactions of C=CCB(C)CN
- C=C=C.CBCN: Ea = 47.5 ± 0.5 kcal/mol; energy change 45.0 ± 0.5 kcal/mol
- C=CC[BH-](C)[NH+]=C: Ea = 49.0 ± 0.5 kcal/mol; energy change 2.9 ± 0.5 kcal/mol
- CB1CNC(C)C1: Ea = 54.5 ± 0.5 kcal/mol; energy change -14.5 ± 0.5 kcal/mol
- C[B-]12CC1CC[NH2+]2: Ea = 57.0 ± 0.5 kcal/mol; energy change -9.0 ± 0.5 kcal/mol